[1,4] hydrogen shift: 10 computed examples (gas phase, electronic energies; closed-shell steps only)

(barrier, reaction energy; kJ/mol)
C=N/N=C(\N)Cl>>C=[NH+][N-]C(=N)Cl  94 ± 2  59 ± 2
C=C(C)NCC(=O)O>>CC(C)=[NH+]/C=C(\[O-])O  172 ± 2  47 ± 2
C=CNCC(=O)O>>C/C=[NH+]\C=C(/[O-])O  177 ± 2  45 ± 2
C=C([O-])c1ccc(C(F)(F)F)cc1>>CC(=O)c1[c-]cc(C(F)(F)F)cc1  179 ± 4  95 ± 4
COC(C)C#CNS>>COC(C)C=C=[NH+][S-]  181 ± 2  17 ± 2
C=CN(N)CCl>>C/C=[N+](\[NH-])CCl  203 ± 2  69 ± 2
O=C(O)CNc1ccco1>>[O-]/C(O)=C\[NH+]=C1/CC=CO1  211 ± 3  116 ± 3
O=C(O)CNc1ccncc1>>[O-]/C(O)=C\NC1=CC=[N+]=CC1  233 ± 3  152 ± 3
C=C=C=NC=C=O>>C=CC#[N+]C#C[O-]  235 ± 2  0 ± 2
CS/C=C1/CCCC[SiH2]1>>C=[S+][CH-]C1CCCC[SiH2]1  335 ± 9  152 ± 3